Computed activation energies (electronic energies, gas phase; machine-learned potential, ±0.6 kcal/mol)

Reactant: C=C(NO)OC(C)NC
Product: C/C=N/C.CC(=O)NO
Barrier: 23.9 kcal/mol

Reactant: C=C(NO)OC(C)NC
Product: C/C=N/C.C=C(O)NO
Barrier: 36.2 kcal/mol

Reactant: C=C(NO)OC(C)NC
Product: CNC(C)O/C(C)=N\O
Barrier: 53.3 kcal/mol

Reactant: C=C(NO)OC(C)NC
Product: CC=N.CCC(=O)NO
Barrier: 84.3 kcal/mol